Lowest calculated barriers found (gas phase, no zero-point energy; reactants and products apart; machine-learned potential)

reactant: Br.[SiH3]Cl
product: Cl[SiH2]Br.[H][H]
barrier: 31.7 ± 0.2 kcal/mol
reaction energy: -18.4 ± 0.2 kcal/mol

reactant: Br.[SiH3]Cl
product: Cl.[SiH3]Br
barrier: 36.3 ± 0.2 kcal/mol
reaction energy: +0.3 ± 0.2 kcal/mol

reactant: Br.Fc1ccc([SiH2]Cl)cc1
product: Cl.Fc1ccc([SiH2]Br)cc1
barrier: 34.4 ± 0.7 kcal/mol
reaction energy: +0.3 ± 0.7 kcal/mol

reactant: Br.Fc1ccc([SiH2]Cl)cc1
product: Fc1ccc([SiH](Cl)Br)cc1.[H][H]
barrier: 36.1 ± 0.7 kcal/mol
reaction energy: -19.7 ± 0.7 kcal/mol

reactant: Br.Fc1ccc([SiH2]Cl)cc1
product: FC1=C[C@@H](Br)[C@H]([SiH2]Cl)C=C1
barrier: 37.5 ± 0.8 kcal/mol
reaction energy: +11.2 ± 0.8 kcal/mol

reactant: Br.Fc1ccc([SiH2]Cl)cc1
product: F[C@]1(Br)C=C[C@H]([SiH2]Cl)C=C1
barrier: 40.3 ± 0.8 kcal/mol
reaction energy: +13.1 ± 0.8 kcal/mol

reactant: Br.Fc1ccc([SiH2]Cl)cc1
product: FC1(Br)C=CC([SiH2]Cl)=CC1
barrier: 44.5 ± 0.8 kcal/mol
reaction energy: +11.8 ± 0.8 kcal/mol

reactant: Br.Fc1ccc([SiH2]Cl)cc1
product: FC1=CCC(Br)([SiH2]Cl)C=C1
barrier: 44.9 ± 0.8 kcal/mol
reaction energy: +13.4 ± 0.8 kcal/mol

reactant: Br.Fc1ccc([SiH2]Cl)cc1
product: FC1=CC=C([SiH2]Cl)CC1Br
barrier: 46.9 ± 0.8 kcal/mol
reaction energy: +11.2 ± 0.8 kcal/mol

reactant: Br.Fc1ccc([SiH2]Cl)cc1
product: F[C@@H]1C=CC([SiH2]Cl)=C[C@H]1Br
barrier: 55.8 ± 0.8 kcal/mol
reaction energy: +14.3 ± 0.8 kcal/mol

reactant: Br.FC(F)(F)c1ccc([SiH2]Cl)cc1
product: FC(F)(F)c1ccc([SiH](Cl)Br)cc1.[H][H]
barrier: 32.1 ± 0.9 kcal/mol
reaction energy: -19.5 ± 0.9 kcal/mol

reactant: Br.FC(F)(F)c1ccc([SiH2]Cl)cc1
product: FC(F)(F)[C@H]1C=C[C@@](Br)([SiH2]Cl)C=C1
barrier: 38.0 ± 1.1 kcal/mol
reaction energy: +10.9 ± 0.9 kcal/mol

reactant: Br.FC(F)(F)c1ccc([SiH2]Cl)cc1
product: FC(F)(F)C1=CCC(Br)([SiH2]Cl)C=C1
barrier: 38.2 ± 1.0 kcal/mol
reaction energy: +11.3 ± 0.9 kcal/mol

reactant: Br.FC(F)(F)c1ccc([SiH2]Cl)cc1
product: FC(F)(F)[C@]1(Br)C=C[C@H]([SiH2]Cl)C=C1
barrier: 43.3 ± 1.0 kcal/mol
reaction energy: +13.8 ± 0.9 kcal/mol

reactant: Br.FC(F)(F)c1ccc([SiH2]Cl)cc1
product: FC(F)(F)C1=CC=C([SiH2]Cl)CC1Br
barrier: 46.6 ± 0.9 kcal/mol
reaction energy: +10.6 ± 0.9 kcal/mol

reactant: Br.FC(F)(F)c1ccc([SiH2]Cl)cc1
product: FC(F)(F)C1(Br)C=CC([SiH2]Cl)=CC1
barrier: 49.0 ± 1.0 kcal/mol
reaction energy: +12.8 ± 1.0 kcal/mol